Calculated reaction path (gas phase, electronic energies; ±3 kJ/mol)

CCN1C(=O)CCC1C → C=C.CC1CCC(O)=N1 (loss of ethylene)

22
reactant, positions in Å
C 1.9 -1.7 -0.3
C 0.7 -1.2 -1.1
N 0.1 -0.0 -0.6
C 0.7 1.2 -0.6
O 1.8 1.4 -1.2
C -0.2 2.2 0.1
C -1.5 1.4 0.3
C -1.1 -0.1 0.2
C -1.0 -0.7 1.5
H 1.6 -2.0 0.7
H 2.3 -2.6 -0.8
H 2.7 -1.0 -0.2
H 1.1 -1.0 -2.1
H -0.0 -2.0 -1.3
H 0.3 2.3 1.1
H -0.2 3.1 -0.4
H -2.2 1.7 -0.6
H -2.0 1.7 1.2
H -1.9 -0.6 -0.4
H -0.7 -1.7 1.4
H -1.9 -0.7 2.1
H -0.2 -0.2 2.1

22
transition state, 268 kJ/mol above the reactant
C 2.4 -1.6 -0.6
C 1.0 -1.8 -0.6
N -0.0 -0.2 -0.6
C 0.7 0.9 -0.4
O 2.0 1.0 -0.6
C -0.1 2.1 0.2
C -1.5 1.5 0.1
C -1.4 0.0 -0.0
C -1.5 -0.6 1.3
H 2.9 -1.8 0.4
H 3.0 -1.7 -1.5
H 2.3 -0.1 -0.6
H 0.6 -2.1 -1.6
H 0.5 -2.2 0.2
H 0.2 2.2 1.3
H 0.1 3.0 -0.3
H -1.9 1.9 -0.9
H -2.2 1.8 0.9
H -2.1 -0.4 -0.7
H -1.3 -1.7 1.3
H -2.5 -0.5 1.7
H -0.8 -0.2 2.1

22
product, 134 kJ/mol relative to the reactant
C 3.4 -2.0 -0.9
C 2.1 -2.4 -1.0
N -0.4 -0.2 -0.3
C 0.3 0.8 -0.1
O 1.6 0.9 -0.4
C -0.3 2.1 0.3
C -1.8 1.8 0.2
C -1.8 0.2 0.1
C -2.1 -0.4 1.5
H 3.9 -1.9 0.0
H 4.0 -1.9 -1.8
H 1.9 -0.0 -0.6
H 1.6 -2.5 -2.0
H 1.5 -2.5 -0.2
H -0.0 2.3 1.4
H -0.0 3.0 -0.3
H -2.2 2.2 -0.7
H -2.4 2.1 1.0
H -2.5 -0.2 -0.6
H -2.0 -1.5 1.4
H -3.1 -0.2 1.8
H -1.4 -0.1 2.3

Bond lengths, start to saddle to product (Å; atoms in order): C1–H12 1.09, 1.50, 2.48; C2–N3 1.45, 1.92, 3.42; O5–H12 2.70, 1.13, 0.97